Substitution at carbon, calculated (electronic energies, gas phase; relative to the pair in contact; products in contact; closed-shell steps only; ±0.8 kcal/mol)

(reaction energy, barrier; kcal/mol)
CN(C)/C=C/c1ccc(Cl)cc1.[Br-] → CBr.C[N-]/C=C/c1ccc(Cl)cc1: 35.5, 42.7
CS/C=C/N(C)C.[Cl-] → CCl.C[N-]/C=C/SC: 40.5, 49.6
CN(C)/C=C/c1ccc(F)cc1.[Cl-] → CCl.C[N-]/C=C/c1ccc(F)cc1: 37.9, 48.6
CN(C)/C=C\C(F)(F)F.[Cl-] → CN(C)/C=C/Cl.F[C-](F)F: 65.4, 98.4